Loss of propene: 12 computed examples (gas phase, electronic energies; products apart; closed-shell steps only; ±0.5 kcal/mol)

reaction energy in kcal/mol
C=CCC(P)(Cl)C(=C)CCl → C=C(CCl)C(=P)Cl.C=CC: 18.0
C=CCC(N)F → C=CC.N=CF: 20.3
CC(=O)CC(C)F → C=CC.CC(=O)F: 12.7
CCPC(=C=CO)C(C)C → C=CC.CCPC#CCO: 26.3
C/C=C/C(C)(CO)C(C)C → C=CC.CC/C=C(/C)CO: 26.3
C=CCC(C)F → C=CC.C=CF: 27.8
CCCC(F)C(C)=O → C/C(O)=C\F.C=CC: 40.3
CCCC(=S)C=N → C=CC.N=CC=S: 28.9
CCCC/N=C(\C)NC → C=CC.C=NC(C)NC: 39.0
CSCCN(C)C(C)C → C=CC.CNCCSC: 19.7
CC(F)CC#N → C=CC.N#CF: 49.3
CCC[N+]1(CC)[BH2-]C1(C)O → C=CC.CC[NH+]1[BH2-]C1(C)O: 18.2